Calculated barriers (electronic energies, gas phase; relative to separate molecules; closed-shell steps only)

CNN(C)C(=[NH:1])[PH2:2]>>CNN(C)C([NH2:1])=[PH:2]
broken P2–H3; formed N1–H3
barrier 170 ± 2 kJ/mol

C[N:3](C(P)=[NH:4])[NH:2][CH3:1]>>C/[N:3]=C(\P)[NH2:4].[CH2:1]=[NH:2]
broken C1–H5, N2–N3; formed N4–H5
barrier 212 ± 2 kJ/mol

CN[N:1](C)C(=N)[PH2:2]>>CN[NH+:1](C)C(=N)[PH-:2]
broken P2–H3; formed N1–H3
barrier 219 ± 2 kJ/mol

C[N:3](C(P)=[NH:4])[NH:2][CH3:1]>>C/[N:3]=C(/P)[NH2:4].[CH2:1]=[NH:2]
broken C1–H5, N2–N3; formed N4–H5
barrier 231 ± 2 kJ/mol


O[C@@H](Cc1ccncc1)[C@H:1](O)[CH2:2][OH:3]>>OC(Cc1ccncc1)[C:1](O)=[CH2:2].[OH2:3]
broken C1–H4, C2–O3; formed O3–H4
barrier 322 ± 4 kJ/mol

OC[C@@H](O)[C@H](C[c:2]1ccnc[cH:3]1)[OH:1]>>OC[C@@H](O)[C@@H]1C[C@:2]2(C=CN=C[CH2:3]2)[O:1]1
broken O1–H4; formed O1–C2, C3–H4
barrier 339 ± 4 kJ/mol

OC[C@@H](O)[C@H](Cc1ccn[cH:2][cH:3]1)[OH:1]>>OC[C@@H](O)[C@@H]1CC2=CC=N[CH2:2][C@H:3]2[O:1]1
broken O1–H4; formed O1–C3, C2–H4
barrier 379 ± 4 kJ/mol

OC[C@@H:1]([OH:2])[C@@H:3](O)Cc1ccncc1>>OC[CH:1]=[O:2].O[CH2:3]Cc1ccncc1
broken C1–C3, O2–H4; formed C3–H4
barrier 402 ± 4 kJ/mol

O[C@H](Cc1ccncc1)[C@@H:1]([OH:2])[CH2:3]O>>OC(Cc1ccncc1)[CH:1]=[O:2].O[CH3:3]
broken C1–C3, O2–H4; formed C3–H4
barrier 408 ± 4 kJ/mol

O[C@@H](Cc1ccncc1)[C@H:1](O)[CH2:2][OH:3]>>OC(Cc1ccncc1)[CH2:1]O.[CH2:2]=[O:3]
broken C1–C2, O3–H4; formed C1–H4
barrier 409 ± 4 kJ/mol


C[S:2]C(Br)=[CH2:1].SC[SiH2:3]Cl>>C[S+:2]([C-](Br)[CH3:1])[SiH:3](Cl)CS
broken Si3–H4; formed C1–H4, S2–Si3
barrier 162 ± 3 kJ/mol

C=[C:1](SC)[Br:2].SC[SiH2:3]Cl>>C=[CH:1]SC.SC[SiH:3](Cl)[Br:2]
broken C1–Br2, Si3–H4; formed C1–H4, Br2–Si3
barrier 216 ± 3 kJ/mol

CS[C:2](Br)=[CH2:1].SC[SiH2:3]Cl>>CS[C:2]Br.SC[SiH:3](Cl)[CH3:1]
broken C1–C2, Si3–H4; formed C1–Si3, C1–H4
barrier 303 ± 3 kJ/mol

CS[C:2](Br)=[CH2:1].S[CH2:3][SiH2]Cl>>CS[C@:2](Br)([CH3:1])[C@H:3](S)[SiH2]Cl
broken C3–H4; formed C1–H4, C2–C3
barrier 343 ± 3 kJ/mol


CSN(C)[SH:3].C[C:1](=O)[S:2]S>>CSN(C)[S:3][C:1](C)=O.S[SH:2]
broken C1–S2, S3–H4; formed C1–S3, S2–H4
barrier 149 ± 3 kJ/mol

CSN(C)[SH:3].C[C:1](SS)=[O:2]>>CSN(C)[S:3][C:1](C)(SS)[OH:2]
broken S3–H4; formed C1–S3, O2–H4
barrier 154 ± 3 kJ/mol

CS[N:3](C)[SH:4].C[C:1](SS)=[O:2]>>CS[N:3](C)[C:1](C)(SS)[O:2][SH:4]
broken N3–S4; formed C1–N3, O2–S4
barrier 198 ± 3 kJ/mol

CN(S)S[CH3:3].C[C:1](SS)=[O:2]>>CN(S)S[CH2:3][C:1](C)(SS)[OH:2]
broken C3–H4; formed C1–C3, O2–H4
barrier 343 ± 3 kJ/mol


C=C(C)[NH:4][N+]#[C-:3].C[C:1](Cl)=[C:2]=CCl>>C=C(C)[N-:4][N+]#[C:3][C:1](C)(Cl)/[CH:2]=C\Cl
broken N4–H5; formed C1–C3, C2–H5
barrier 111 ± 4 kJ/mol


C[C:1]1(CO)C(=[S:3])[CH2:2]1>>C[C:1]1(CO)C(=[CH2:2])[S:3]1
broken C1–C2; formed C1–S3
barrier 110 ± 9 kJ/mol

C[C:1]1([CH2:2]O)C[C:3]1=S>>C/[C:1](C[CH:3]=S)=[CH:2]\O
broken C1–C3, C2–H4; formed C3–H4
barrier 189 ± 2 kJ/mol

C[C:1]1([CH2:2][OH:3])C[C:4]1=S>>C[C:1](C[C:4](=S)[OH:3])=[CH2:2]
broken C1–C4, C2–O3; formed O3–C4
barrier 199 ± 2 kJ/mol

C[C:1]1([CH2:2][OH:3])CC1=[S:4]>>C[C:1]1=C([SH:4])C1.[CH2:2]=[O:3]
broken C1–C2, O3–H5; formed S4–H5
barrier 210 ± 2 kJ/mol

C[C:1]1([CH2:2][OH:3])[CH2:4][C:5]1=S>>C[C:1]([CH3:4])=[C:5]=S.[CH2:2]=[O:3]
broken C1–C2, O3–H6, C4–C5; formed C4–H6
barrier 225 ± 2 kJ/mol

CC1(C[OH:1])[CH2:2][C:3]1=S>>CC1([CH3:2])C[O:1][C:3]1=S
broken O1–H4, C2–C3; formed O1–C3, C2–H4
barrier 300 ± 2 kJ/mol


CC#C[C@H](O)[C@@H:1](O)[CH2:2][CH2:3]C(C)=[O:4]>>CC#CC(O)[C:1](O)=[CH2:2].CC(=[CH2:3])[OH:4]
broken C1–H5, C2–C3; formed O4–H5
barrier 299 ± 2 kJ/mol

CC#C[C@H](O)[C@@H](O)C[CH2:1]C(C)=[O:2]>>CC#C[C@H](O)[C@@H](O)C/[CH:1]=C(/C)[OH:2]
broken C1–H3; formed O2–H3
barrier 313 ± 2 kJ/mol

CC(=O)CC[C@@H]([C@@H](O)[C:2]#[C:3]C)[OH:1]>>CC(=O)CC[C@H]1[C@@H](O)/[C:2](=[CH:3]\C)[O:1]1
broken O1–H4; formed O1–C2, C3–H4
barrier 349 ± 2 kJ/mol

CC(=O)CC[C@@H]([C@@H](O)[C:2]#[C:3]C)[OH:1]>>CC(=O)CC[C@H]1[C@@H](O)[CH:2]=[C:3](C)[O:1]1
broken O1–H4; formed O1–C3, C2–H4
barrier 351 ± 2 kJ/mol

CC#C[C@H](O)[C@@H:1]([OH:2])[CH2:3]CC(C)=O>>CC#CC(O)[CH:1]=[O:2].CC(=O)C[CH3:3]
broken C1–C3, O2–H4; formed C3–H4
barrier 382 ± 2 kJ/mol


C=C(C)C1=C(/C=C/C)[CH2:1][O:2]1>>C=C(C)C(C(/C=C/C)=[CH2:1])=[O:2]
broken C1–O2
barrier 125 ± 2 kJ/mol

CC(C1=C(/C=[CH:2]/C)CO1)=[CH2:1]>>CC1=C2OCC2=C[CH:2](C)[CH2:1]1
formed C1–C2
barrier 254 ± 9 kJ/mol


CC1(C)CO[C:1]2(C)N(C1)[CH2:2]2>>CC1(C)CO[C:1](C)=[N+]([CH2-:2])C1
broken C1–C2
barrier 165 ± 3 kJ/mol

CC1(C)CO[C:1]2([CH3:2])[CH2:3][N:4]2C1>>CC1(C)CO[C:1]([CH2:3][CH3:2])=[N:4]C1
broken C1–C2, C3–N4; formed C2–C3
barrier 275 ± 9 kJ/mol

CC1(C)COC2(C)[CH2:1][N:2]2C1>>CC1(C)COC2(C)[CH-:1][NH+:2]2C1
broken C1–H3; formed N2–H3
barrier 277 ± 3 kJ/mol

CC1(C)CN2C[C:2]2([CH3:3])[O:1]C1>>CC(C)(CN1C[C:2]1=[CH2:3])C[OH:1]
broken O1–C2, C3–H4; formed O1–H4
barrier 294 ± 3 kJ/mol

CC1(C)C[O:1][C:2]2(C)[CH2:3][N:4]2C1>>CC1(C)C[O:1][CH2:3][C:2](C)=[N:4]C1
broken O1–C2, C3–N4; formed O1–C3
barrier 339 ± 9 kJ/mol

CC1(C)CO[C:1]2(C)[CH2:2][N:3]2C1>>CC1(C)CO[CH:1](C)[CH:2]=[N:3]C1
broken C1–N3, C2–H4; formed C1–H4
barrier 347 ± 3 kJ/mol


C[C@@:1]12NC(=N[CH2:2]1)C[C@]2(F)CO>>C[C:1]1=[NH+][C-](N=[CH2:2])CC1(F)CO
broken C1–C2
barrier 178 ± 9 kJ/mol

C[C@]12C[N:1]=C(N1)[CH2:2][C@]2(F)CO>>C[C@@]12C[NH:1]C(=[CH:2][C@]1(F)CO)N2
broken C2–H3; formed N1–H3
barrier 239 ± 3 kJ/mol

C[C@@]12CN=C(C[C@:1]1([F:2])[CH2:3]O)N2>>CC12CN=C(C/[C:1]1=[CH:3]/O)N2.[FH:2]
broken C1–F2, C3–H4; formed F2–H4
barrier 282 ± 3 kJ/mol

C[C@]12CN=C(N1)[CH2:1][C@@:2]2(CO)[F:3]>>CC12CN=C(N1)[CH:1]=[C:2]2CO.[FH:3]
broken C1–H4, C2–F3; formed F3–H4
barrier 296 ± 3 kJ/mol


CO[C@@H]1O[C@@H]([NH2:2])BC=[CH:1]1>>CO[C@@H]1O[C@@H]2[BH-]=C[C@H:1]1[NH2+:2]2
formed C1–N2
barrier 143 ± 3 kJ/mol

N[C@H:5]1[BH:4]C=C[C@H:3]([O:2][CH3:1])[O:6]1>>[CH2:1]=[O:2].[NH2+]=[CH:5][BH2-:4]/C=C\[CH:3]=[O:6]
broken C1–H7, O2–C3, C5–O6; formed B4–H7
barrier 149 ± 3 kJ/mol


CO/[C:1](N)=C(/O)[CH2:2][O:3][CH2:4]C=N>>CO[CH:1](N)C(O)=[CH2:2].N=C[CH:4]=[O:3]
broken C2–O3, C4–H5; formed C1–H5
barrier 202 ± 3 kJ/mol

N=CCOC/[C:3](O)=C(/N)[O:2][CH3:1]>>N=CCOC[C:3](O)(C(N)=[O:2])[CH3:1]
broken C1–O2; formed C1–C3
barrier 276 ± 3 kJ/mol

C[O:1]/[C:2](=C(/O)COCC=N)[NH2:3]>>C[OH:1].N=CCOCC(O)=[C:2]=[NH:3]
broken O1–C2, N3–H4; formed O1–H4
barrier 280 ± 3 kJ/mol